Calculated barriers (electronic energies, gas phase; relative to separate molecules; closed-shell steps only)

CN(CC(N)[CH3:2])[BH2:1]>>CN1CC(N)[CH2:2][BH:1]1.[H:3][H:4]
broken B1–H3, C2–H4; formed B1–C2, H3–H4
barrier 245 ± 2 kJ/mol

BN(C)[CH2:1][CH:2](C)[NH2:3]>>BN(C)/[CH:1]=[CH:2]/C.[NH3:3]
broken C1–H4, C2–N3; formed N3–H4
barrier 303 ± 2 kJ/mol

BN(C)C[CH:1]([CH3:2])[NH2:3]>>BN(C)C[CH:1]=[CH2:2].[NH3:3]
broken C1–N3, C2–H4; formed N3–H4
barrier 311 ± 2 kJ/mol

BN(C)C[CH:1](C)[NH2:2]>>BN(C)C[C:1](C)=[NH:2].[H:3][H:4]
broken C1–H3, N2–H4; formed H3–H4
barrier 440 ± 2 kJ/mol

C[N:1]1OC[SiH2][CH2:2]C1F>>C[NH+:1]1OC[SiH2][CH-:2]C1F
broken C2–H3; formed N1–H3
barrier 277 ± 2 kJ/mol

C[N+](C)=[CH:1]C(B(O)O)[BH2-:2]C>>CN(C)[CH2:1]C(B(O)O)[BH:2]C
broken B2–H3; formed C1–H3
barrier 23 ± 3 kJ/mol

C[N+](C)=[CH:1]C(B(O)O)[BH2-:3][CH3:2]>>CN(C)[C@H:1]([C@@H](B(O)O)[BH2:3])[CH3:2]
broken C2–B3; formed C1–C2
barrier 147 ± 3 kJ/mol

C/N=C1/N=[CH:1][O:2][SiH:3](C)O1>>C/N=C(/N=[CH2:1])O[Si:3](C)=[O:2]
broken C1–O2, Si3–H4; formed C1–H4
barrier 267 ± 3 kJ/mol

Oc1cs[nH:4]c1=[S:5].S=[C:1]1[CH2:2]N[S:3]1>>Oc1cs[n:4]c1[SH:5].S=[C:1]=[CH:2]N[SH:3]
broken C1–S3, C2–H6, N4–H7; formed S3–H7, H6–S5
barrier 134 ± 4 kJ/mol

C1NS[C:2]1=[S:1].Oc1c(=[S:4])[nH]s[cH:3]1>>OC1=C2NS[C@H:3]1[C@:2]1(CNS1)[S:1][S:4]2
formed S1–S4, C2–C3
barrier 166 ± 4 kJ/mol

Oc1cs[nH:3]c1=S.S=[C:1]1CN[S:2]1>>OC1=C[S+]=[N:3]C1=S.S=[CH:1]CN[S-:2]
broken C1–S2, N3–H4; formed C1–H4
barrier 185 ± 9 kJ/mol

CCN(C)[CH:1]([CH3:2])[Br:3]>>CCN(C)[CH:1]=[CH2:2].[BrH:3]
broken C1–Br3, C2–H4; formed Br3–H4
barrier 102 ± 2 kJ/mol

C[CH2:1][N:2](C)[CH:3](C)[Br:4]>>C/[N:2]=[CH:3]/C.C[CH2:1][Br:4]
broken C1–N2, C3–Br4; formed C1–Br4
barrier 302 ± 2 kJ/mol

CC[N:1](C)[CH:2]([CH3:3])[Br:4]>>CC[NH+:1](C)[CH:2]=[CH2:3].[Br-:4]
broken C2–Br4, C3–H5; formed N1–H5
barrier 302 ± 2 kJ/mol

COC(C)(C)[OH:3].N=C[C:2](BO)=[CH2:1]>>COC(C)(C)[O:3][CH2:1][CH:2](BO)C=N
broken O3–H4; formed C1–O3, C2–H4
barrier 202 ± 4 kJ/mol

CO[C@@H:4]1[C@@H:2](C=[CH2:1])[C@@H:3]1N>>CO[C:4](/[CH:2]=C\[CH3:1])=[CH:3]\N
broken C2–C3, C4–H5; formed C1–H5
barrier 198 ± 2 kJ/mol

C=C[C@H:1]1[C@H:2](N)[C@@H:3]1OC>>C=C[CH2:1]/[C:3](OC)=[CH:2]/N
broken C1–C2, C3–H4; formed C1–H4
barrier 259 ± 2 kJ/mol

C=C[C@H:1]1[C@H]([NH2:2])[C@@H]1OC>>C=C[C-:1]1[C@H]([NH3+:2])[C@@H]1OC
broken C1–H3; formed N2–H3
barrier 270 ± 2 kJ/mol